Calculated reactions, lowest barriers found (gas phase, electronic energies; products apart; closed-shell steps only)

From C[C@H]1[C@@H]2CCC[C@@]1(C)C2
→ C=C1CCCC(CC)C1: activation energy 93.0 ± 0.4 kcal/mol; ΔE -7.9 ± 0.4 kcal/mol
→ C=C1CCC[C@H](C)[C@@H]1C: activation energy 95.0 ± 0.4 kcal/mol; ΔE -7.8 ± 0.4 kcal/mol

From BC(CC)/C(=C/Cl)CF
→ CC[C@H]1B[C@]1(CF)CCl: activation energy 26.6 ± 0.6 kcal/mol; ΔE 10.7 ± 0.6 kcal/mol
→ B/C=C(\CF)CCl.C=C: activation energy 57.9 ± 0.7 kcal/mol; ΔE 24.1 ± 0.6 kcal/mol
→ BC(F)/C(=C\Cl)CCC: activation energy 76.9 ± 0.7 kcal/mol; ΔE 3.2 ± 0.6 kcal/mol

From CC=C=NCSC(Cl)OC
→ C=N/C=C\C.COC(=S)Cl: activation energy 43.2 ± 0.7 kcal/mol; ΔE 0.5 ± 0.7 kcal/mol
→ C=N/C(=C\C)OC.S=CCl: activation energy 51.8 ± 0.7 kcal/mol; ΔE 9.9 ± 0.7 kcal/mol
→ CC[C]/N=C\SC(Cl)OC: activation energy 62.9 ± 0.7 kcal/mol; ΔE 18.7 ± 0.7 kcal/mol
→ COC(S)Cl.[CH]N=C=CC: activation energy 65.0 ± 0.7 kcal/mol; ΔE 61.4 ± 0.7 kcal/mol

From CC1=C(Cl)C(C=O)CN1
→ CC1=NC[C@H]2[C@@H](O)[C@@]12Cl: activation energy 38.6 ± 0.6 kcal/mol; ΔE 10.0 ± 0.6 kcal/mol
→ C=N/C(C)=C(Cl)\C=C/O: activation energy 43.6 ± 0.6 kcal/mol; ΔE 14.0 ± 0.6 kcal/mol
→ C=O.CC1=NCC=C1Cl: activation energy 65.5 ± 0.7 kcal/mol; ΔE 18.6 ± 0.6 kcal/mol
→ CC1(Cl)C=C(C=O)CN1: activation energy 66.5 ± 0.7 kcal/mol; ΔE -5.5 ± 0.7 kcal/mol
→ CC(=N)/C(Cl)=C(\C)C=O: activation energy 76.0 ± 2.1 kcal/mol; ΔE 5.6 ± 0.6 kcal/mol
→ C=C1NC[C@H]2[C@@H](O)[C@@]12Cl: activation energy 79.7 ± 2.1 kcal/mol; ΔE 16.8 ± 0.6 kcal/mol
→ CC1=C(Cl)[C@H]2CN1[C@@H]2O: activation energy 88.2 ± 0.6 kcal/mol; ΔE 39.8 ± 0.6 kcal/mol